Calculated relative energies of isomers, eV (gas phase, electronic energies; best shapes found; ±0.03 eV)

isomer,energy
CC1CCCC(=O)C1=N,0.00
CCCCCC(=O)C#N,0.43
C/C=C/CCC(=O)C=N,1.03
C=CCC(C)C(=N)C=O,1.13
C=CC(C)C(=N)C(=C)O,1.15
CC(C=N)CCC=C=O,1.17
C=CCCCC(O)=C=N,2.17

isomer,energy
CNC(=O)CBr,0.00
COC(=N)CBr,0.76
CO/C(N)=C/Br,1.22
COCC(=N)Br,1.29
CO/C(N)=C\Br,1.45

isomer,energy
N[C@@H](O)[C@H]1CCN1C=O,0.00
N[C@H]1O[C@@H](O)N2CC[C@H]12,0.41
N[C@@H](OC=O)[C@H]1CCN1,0.42
N=CC1CCN1C(O)O,0.77
N=COC(O)N1CCC1,0.98

isomer,energy
C/C=C1\OC=C(C=O)C1C,0.00
C/C=C\C(C)=C(C=O)C=O,0.32
CC=C=C(C)/C(C=O)=C\O,0.87
CC=C=C(C)C(C=O)C=O,1.06

isomer,energy
C=N/C=C(/C)[SiH3],0.00
CC1[C]NC[SiH2]1,0.62
CC#CNC[SiH3],1.04
C=[NH+]/[C-]=C(/C)[SiH3],2.11
CC1=CN1C[SiH3],2.41

isomer,energy
C=C1CCC(OCCO)=N1,0.00
C#CCCC1(N)OCCO1,1.20
C#CCCC(=N)OCCO,1.28
C#CC/C=C(/N)OCCO,1.94